Easiest reactions found, calculated (electronic energies, gas phase; products apart; closed-shell steps only)

C=C(CC)SC(N)(O)CC
  C=C(S)CC.CCC(N)=O   barrier 1.05 ± 0.03 eV   ΔE = -0.16 ± 0.03 eV
  CCC(=N)O.CCC(C)=S   barrier 1.34 ± 0.03 eV   ΔE = 0.12 ± 0.03 eV
  C/C=C(/N)O.CCC(C)=S   barrier 1.86 ± 0.03 eV   ΔE = 0.67 ± 0.03 eV
  C=C(CC)SC(=N)CC.O   barrier 2.06 ± 0.03 eV   ΔE = 0.41 ± 0.03 eV


C=NC1(C)CN=C1C
  C=N/C(C)=C(\C)N=C   barrier 1.64 ± 0.02 eV   ΔE = 0.02 ± 0.03 eV
  C=N/C(C)=C(/C)N=C   barrier 1.77 ± 0.03 eV   ΔE = -0.04 ± 0.02 eV
  C#N.CC1=C(C)NC1   barrier 2.14 ± 0.02 eV   ΔE = 0.49 ± 0.02 eV
  C=C=NC/C(C)=N\C   barrier 2.93 ± 0.02 eV   ΔE = 0.25 ± 0.03 eV
  C=NC1(C)CNC1=C   barrier 3.26 ± 0.02 eV   ΔE = 0.21 ± 0.02 eV


CC(C)=COC(Br)CN
  CC(C)(C=O)C(Br)CN   barrier 2.71 ± 0.09 eV   ΔE = -0.58 ± 0.03 eV
  CC(C)[C@H]1NC[C@@H](Br)O1   barrier 3.15 ± 0.03 eV   ΔE = -0.66 ± 0.03 eV
  CC(C)=CO.N/C=C/Br   barrier 3.31 ± 0.03 eV   ΔE = 0.79 ± 0.03 eV
  CC(C)[C@H]1O[C@]1(Br)CN   barrier 4.33 ± 0.03 eV   ΔE = 0.19 ± 0.03 eV
  C=N.CC(C)=COCBr   barrier 4.73 ± 0.03 eV   ΔE = 1.17 ± 0.03 eV


CN1C(S)OCN1CC(=O)O
  C[NH+]1C([S-])OCN1CC(=O)O   barrier 1.34 ± 0.03 eV   ΔE = 0.82 ± 0.03 eV
  CN(C=S)N(CO)CC(=O)O   barrier 1.62 ± 0.03 eV   ΔE = -0.15 ± 0.03 eV
  C=NC(S)OCNCC(=O)O   barrier 2.91 ± 0.09 eV   ΔE = -0.36 ± 0.03 eV
  CN1C(S)OCN1C=C=O.O   barrier 3.77 ± 0.03 eV   ΔE = 1.87 ± 0.03 eV
  CN1N2COC1(S)C(O)(O)C2   barrier 3.78 ± 0.03 eV   ΔE = 0.36 ± 0.03 eV